Computed reactions, easiest found (electronic energies, gas phase; reactants and products apart; machine-learned potential)

reaction, barrier, reaction energy (eV)
CC(S)N(C)F.S=C/N=C1/CN1 >> CN(F)[C@@](C)(S)[C@@]1(/N=C\S)CN1  1.95 ± 0.04  -1.35 ± 0.04
C=NOC(=C)CF >> C#N.CC(=O)CF  1.06 ± 0.02  -1.70 ± 0.02
C=NOC(=C)CF >> C=NCC(=O)CF  1.50 ± 0.09  -1.57 ± 0.02
C=NOC(=C)CF >> C=NOC1(F)CC1  3.21 ± 0.09  0.20 ± 0.02
C=NOC(=C)CF >> C#CCF.CN=O  3.38 ± 0.02  2.00 ± 0.02